Calculated reactions (gas phase, no zero-point energy; from a machine-learned potential, ±3 kJ/mol)

O[C:2](=[OH+])[CH2:1]c1ccc(Cl)cc1>>O[CH:2](O)[CH+:1]c1ccc(Cl)cc1
broken C1–H3; formed C2–H3
ΔE 125 kJ/mol, barrier 193 kJ/mol